Computed reactions and their energies (gas phase, electronic energies; products apart; closed-shell steps only)

reactant: CC(=S)N1CCCN1
product: C/C(S)=N/CCC=N
reaction energy: -7 ± 2 kJ/mol

reactant: CC(=S)N1CCCN1
product: C=CCN/N=C(/C)S
reaction energy: 82 ± 2 kJ/mol

reactant: CC(=S)N1CCCN1
product: C=C([S-])[NH+]1CCCN1
reaction energy: 126 ± 2 kJ/mol

reactant: CC(=S)N1CCCN1
product: C1=NNCC1.CC=S
reaction energy: 114 ± 2 kJ/mol

reactant: CC(=S)N1CCCN1
product: C=CCN/N=C(\C)S
reaction energy: 92 ± 2 kJ/mol

reactant: CC(=S)N1CCCN1
product: CC(=S)[NH+]1CC[CH-]N1
reaction energy: 350 ± 9 kJ/mol